Computed reactions and their energies (gas phase, electronic energies; reactants and products apart; closed-shell steps only; machine-learned potential)

Reactions of CSC(=O)C[O+](C)[B-](F)(F)F

| product | reaction energy (kcal/mol) | kind |
|---|---|---|
| CF.CSC(=O)COB(F)F | 22.3 ± 0.8 | loss of fluoromethane |
| COB(F)F.CSC(=O)CF | 28.2 ± 0.8 |  |

---

Reactions of C=C[C-]1[S+]2OC12C.N=C=C(Br)N=O

| product | reaction energy (kcal/mol) | kind |
|---|---|---|
| CC12O[S+]1/C2=C/CC(=N)/C(Br)=N/[O-] | -10.2 ± 2.5 | addition |
| C[C@]12O[S+]1[C-]2[C@@H]1CC(=N)[C-](Br)[N+]1=O | -55.3 ± 0.9 | [3+2] cycloaddition |
| CC12OSC1=CC[N+]([O-])=C(Br)C2=N | -41.2 ± 0.9 |  |
| C=CC1=[S+]OC1(C)C(=N)/C(Br)=N/[O-] | -7.0 ± 2.2 |  |

---

Reactions of CCOC#CC(C)(Cl)NOC

| product | reaction energy (kcal/mol) | kind |
|---|---|---|
| CCOC#C/C(C)=N\OC.Cl | 0.3 ± 0.8 | loss of hydrogen chloride |
| C=C.CONC(C)(Cl)C=C=O | -13.3 ± 0.8 | loss of ethylene |
| CCOC#CC(C)(Cl)NCO | -36.8 ± 0.8 |  |

---

Reactions of O[C@H](F)[C@](O)(P)Br

| product | reaction energy (kcal/mol) | kind |
|---|---|---|
| Br.OC(=P)C(O)F | 16.4 ± 0.5 | loss of hydrogen bromide |
| Br.O=C(P)C(O)F | 10.8 ± 0.6 | loss of hydrogen bromide |
| F.O=CC(O)(P)Br | 8.6 ± 0.5 | loss of hydrogen fluoride |
| O[C@@H](Br)[C@](O)(F)P | 4.0 ± 0.5 |  |
| OC(O)(P)C(F)Br | 6.2 ± 0.5 |  |